Calculated reactions and barriers (gas phase, no zero-point energy; reactants and products apart; closed-shell steps only; ±3 kJ/mol)

CO[S:1](=O)(OC)=[O:2].C[N:3]=[N+]=[N-:4] → CO[S:1]1(=O)(OC)[O:2][N:4]=N[N:3]1C ([3+2] cycloaddition): formed S1-N3, O2-N4; ΔE = +244 kJ/mol; barrier 254 kJ/mol

CO[OH:3].CO[S:1](=O)(OCCl)=[O:2] → CO[S:1](=O)(OCCl)([OH:2])[O:3]OC (addition): broken O3-H4; formed S1-O3, O2-H4; ΔE = +159 kJ/mol; barrier 196 kJ/mol

CO[S:1](=O)(OCCl)=[O:2].O[O:4][CH3:3] → CO[S:1](=O)(OCCl)([O:2][CH3:3])[O:4]O (two become one): broken C3-O4; formed S1-O4, O2-C3; ΔE = +200 kJ/mol; barrier 374 kJ/mol

CO[OH:3].CO[S:1](=O)(OCC(F)F)=[O:2] → CO[S:1](=O)(OCC(F)F)([OH:2])[O:3]OC (addition): broken O3-H4; formed S1-O3, O2-H4; ΔE = +156 kJ/mol; barrier 197 kJ/mol

C=C[O:3][CH3:4].COS(=O)(=O)O[CH2:1][SiH3:2] → C=C[O:3][SiH3:2].COS(=O)(=O)O[CH2:1][CH3:4] (exchange): broken C1-Si2, O3-C4; formed C1-C4, Si2-O3; ΔE = -157 kJ/mol; barrier 384 kJ/mol

COS(=O)(=O)O[CH2:1][SiH3].CO[CH:3]=[CH2:2] → COS(=O)(=O)O[CH:1]([SiH3])[CH2:2][CH2:3]OC (addition): broken C1-H4; formed C1-C2, H4-C3; ΔE = -84 kJ/mol; barrier 387 kJ/mol

CO[S:2](=O)(=O)[O:1]C.C[BH2:3] → CO[SH:2](=O)=O.C[O:1][BH:3]C (exchange): broken O1-S2, B3-H4; formed O1-B3, S2-H4; ΔE = -139 kJ/mol; barrier 157 kJ/mol

CO[S:1](=O)(OC)=[O:2].[CH3:3][BH2:4] → CO[S:1](=O)(OC)([O:2][BH2:4])[CH3:3] (two become one): broken C3-B4; formed S1-C3, O2-B4; ΔE = +96 kJ/mol; barrier 218 kJ/mol

CO[S:3](=O)([O:2][CH3:1])=[O:4].C[BH2:5] → CO[S:3](=O)[OH:4].C[BH2-:5][O+:2]=[CH2:1] (exchange): broken C1-H6, O2-S3; formed O2-B5, O4-H6; ΔE = +50 kJ/mol; barrier 348 kJ/mol

C[BH2:4].C[Si](C)(C)COS(=O)(=[O:1])[O:2][CH3:3] → C[Si](C)(C)COS(=O)([O:1][BH:4]C)=[O:2].[CH4:3] (exchange): broken O2-C3, B4-H5; formed O1-B4, C3-H5; ΔE = -227 kJ/mol; barrier 177 kJ/mol